Substituent effects on [R]C=O with 1,3-butadiene (addition), calculated (electronic energies, gas phase; relative to separate molecules; closed-shell steps only; lowest routes found; ±0.5 kcal/mol)

R = dimethylphosphino: C=CC=C.CP(C)C=O → C=C=CCOCP(C)C

barrier, kcal/mol
C=CC=C.O=CC=O → C=C=CCOCC=O: 49
C=CC=C.CP(C)C=O → C=C=CCOCP(C)C: 51
C=CC=C.C=O → C=C=CCOC: 51
C=CC=C.O=Cc1ccncc1 → C=C=CCOCc1ccncc1: 53
C=CC=C.O=CC1CC1 → C=C=CCOCC1CC1: 58
C=CC=C.CSC=O → C=C=CCOCSC: 63